Isomers by computed energy, kcal/mol (gas phase, no zero-point energy; best shapes found; from a machine-learned potential, ±0.6 kcal/mol)

CO[C@@](C)(N=O)[C@@H](C)C(C)=O < CO[C@@](C)(C(C)=O)[C@@H](C)N=O < CO[C@]1(C)[C@@H](C)[C@]1(C)ON=O
0, 2, 29

---

CC1=NCC(=O)OC1 < CC1COC(=O)C=N1 < C=C(C)/N=C\C(=O)O < CC1=NC=C(O)OC1 < CC1=COC(O)C=N1 < C=C1COC(O)C=N1 < C=C1COC(O)=CN1 < C/C(CO)=N/C=C=O < CC1=NCC(O)=[O+][CH-]1
0, 2, 11, 18, 19, 24, 25, 34, 50

---

CC1C=C(SCCl)[SiH2]O1 < C=C/C=C(\[SiH2]O)SCCl < ClCS[C@H]1[SiH2]O[C@@H]2C[C@@H]21 < C/C=C/C([SiH2][O-])=[S+]/CCl < CC1C=C(SCCl)[SiH-][OH+]1
0, 8, 17, 49, 53

---

COC(N)C(=O)P < COC(N)C(O)=P < CO[C@H](N)[C@H]1OP1 < COC(N)OC=P
0, 4, 6, 8